Calculated reaction energies (gas phase, no zero-point energy; relative to separate molecules; from a machine-learned potential, ±0.6 kcal/mol)

Reactant: c1ccc(C2CO2)cc1.c1ccoc1
Product: C1=C[C@H]2[C@@H](O1)[C@@H]1C=C[C@H]2C([C@H]2CO2)=C1
Reaction energy: 14.8 kcal/mol

Reactant: c1ccc(C2CO2)cc1.c1ccoc1
Product: C1=C[C@H](c2ccoc2)C([C@@H]2CO2)=CC1
Reaction energy: 9.6 kcal/mol